Computed reactions, easiest found (gas phase, no zero-point energy; products apart; machine-learned potential)

{"reactant": "C[C@]12N[C@H]1C2=C=C=O", "reactions_kcal_mol": [{"product": "CC(=C=C=C=O)C=N", "barrier": 30.7, "reaction_energy": -39.9, "error": 0.6}, {"product": "CC(=N)C=C=C=C=O", "barrier": 31.2, "reaction_energy": -41.5, "error": 0.6}]}

{"reactant": "C/C(O)=C\\CCO", "reactions_kcal_mol": [{"product": "C=CC(C)O.C=O", "barrier": 54.2, "reaction_energy": 25.5, "error": 0.3, "type": "loss of formaldehyde"}, {"product": "CC(=O)CCCO", "barrier": 59.1, "reaction_energy": -11.5, "error": 0.3, "type": "[1,3] hydrogen shift"}, {"product": "CC1(O)CCCO1", "barrier": 64.1, "reaction_energy": -15.6, "error": 0.3}, {"product": "C=C/C=C(\\C)O.O", "barrier": 71.2, "reaction_energy": 8.4, "error": 0.3, "type": "loss of water"}, {"product": "CC(O)(O)C1CC1", "barrier": 84.9, "reaction_energy": -1.1, "error": 0.3}]}

{"reactant": "C=C1SC(N)=C2C(=S)NC12N", "reactions_kcal_mol": [{"product": "C=C1SC(=[NH2+])C(C(=N)[S-])=C1N", "barrier": 16.6, "reaction_energy": -31.2, "error": 0.8, "type": "ring opening"}, {"product": "C=C1SC(=N)C2=C(S)NC12N", "barrier": 21.9, "reaction_energy": 13.4, "error": 0.8, "type": "[1,5] hydrogen shift"}]}

{"reactant": "C/C=C/CS/C(=C\\F)C(C)=O", "reactions_kcal_mol": [{"product": "C=C[C@H](C)[C@H](F)C(=S)C(C)=O", "barrier": 21.5, "reaction_energy": -1.0, "error": 0.8, "type": "[3,3] sigmatropic shift"}, {"product": "C=C[C@H](C)[C@@H](F)C(=S)C(C)=O", "barrier": 28.2, "reaction_energy": -1.1, "error": 0.8, "type": "[3,3] sigmatropic shift"}, {"product": "CC1=C2SC[C@H]([C@@H](C)O1)[C@H]2F", "barrier": 38.3, "reaction_energy": 8.0, "error": 0.8}, {"product": "C/C=C1/CS/C(=C(\\C)O)C1F", "barrier": 58.8, "reaction_energy": -10.1, "error": 0.8}]}

{"reactant": "C=C1C(=C(C)C)C1(N)CC", "reactions_kcal_mol": [{"product": "C=C(C)C1=C(C)C1(N)CC", "barrier": 45.0, "reaction_energy": -1.9, "error": 0.7, "type": "[1,5] hydrogen shift"}, {"product": "CC(C)=C1[C@@]2(C)CC[C@@]12N", "barrier": 60.9, "reaction_energy": -6.4, "error": 2.1}]}

{"reactant": "CCN(OC#N)C(C)C", "reactions_kcal_mol": [{"product": "C/C=N/C(C)C.N=C=O", "barrier": 17.3, "reaction_energy": -48.1, "error": 0.7, "type": "loss of isocyanic acid"}, {"product": "CCN=C(C)C.N=C=O", "barrier": 18.7, "reaction_energy": -47.2, "error": 0.6, "type": "loss of isocyanic acid"}, {"product": "C/C=N/C(C)C.N#CO", "barrier": 38.8, "reaction_energy": -23.4, "error": 0.6}, {"product": "CCNC(C)(C)N=C=O", "barrier": 39.7, "reaction_energy": -61.5, "error": 0.7}, {"product": "CCN1OC(=N)CC1C", "barrier": 82.0, "reaction_energy": -22.7, "error": 0.7}]}

{"reactant": "C=C1C(CBr)[NH+]1[B-]1(C#N)CC1", "reactions_kcal_mol": [{"product": "C=C1C(CBr)N1B(C#N)CC", "barrier": 35.3, "reaction_energy": -31.9, "error": 0.8}, {"product": "C=C.C=C1NB(C#N)C1CBr", "barrier": 37.2, "reaction_energy": -26.8, "error": 0.9, "type": "loss of ethylene"}, {"product": "C=C.C=C1B(C#N)NC1CBr", "barrier": 42.0, "reaction_energy": -25.3, "error": 0.9, "type": "loss of ethylene"}]}

{"reactant": "C/C=C1\\CP2C(=S)CCC12C", "reactions_kcal_mol": [{"product": "CC1=C2CP=C(CC1)SC2C", "barrier": 36.4, "reaction_energy": 35.9, "error": 0.8, "type": "[3,3] sigmatropic shift"}, {"product": "C=C1[C@H](C)SC2=P[C@@]1(C)CC2", "barrier": 40.7, "reaction_energy": 33.7, "error": 2.1, "type": "[3,3] sigmatropic shift"}]}